Computed reactions, easiest found (electronic energies, gas phase; products apart; closed-shell steps only; machine-learned potential, ±0.6 kcal/mol)

From C[C@@]1(S)COCC[C@@H]1Br
- C=C1COCCC1Br.S: barrier 72.3 kcal/mol, ΔE = 22.7 kcal/mol
- COCCC(Br)C(C)=S: barrier 79.9 kcal/mol, ΔE = 19.1 kcal/mol
- C=C[C@H](Br)[C@](C)(S)CO: barrier 83.8 kcal/mol, ΔE = 13.7 kcal/mol
- C[C@@H]1[C@H](S)OCC[C@@H]1Br: barrier 87.4 kcal/mol, ΔE = 1.0 kcal/mol